Lowest calculated barriers found (gas phase, electronic energies; ±0.04 eV)

reaction, barrier, reaction energy (eV)
N/C([O-])=C/Cc1ccc(F)cc1 >> [NH-]/C(O)=C/Cc1ccc(F)cc1  1.66  +0.67